Calculated relative energies of isomers, kJ/mol (electronic energies, gas phase; best shapes found; ±3 kJ/mol)

| isomer | energy |
|---|---|
| CC[C@@H]1CN=C(C)[C@@H]1Cl | 0 |
| CC[C@@H]1CN=C(C)[C@H]1Cl | 1 |
| C=C(CC)C(Cl)C(C)=N | 63 |
| CC[C@@]1(C)N=C(C)[C@@H]1Cl | 77 |

| isomer | energy |
|---|---|
| C=NC1=C(C)C(=N)CNS1 | 0 |
| C=NC(=S)/C(C)=C(/N)N=C | 33 |
| C=NC1=C(C)C2(N)CN2S1 | 61 |
| C=C1/C(=N\C)SN2CC12N | 73 |